Calculated reaction energies (gas phase, electronic energies; from a machine-learned potential, ±2 kJ/mol)

reactant: N/C=N/C1=COC1
product: C=C(C=O)/N=C/N
reaction energy: -123 kJ/mol

reactant: N/C=N/C1=COC1
product: N=CNC1=COC1
reaction energy: 11 kJ/mol

reactant: N/C=N/C1=COC1
product: N[C@@H]1N=C2CO[C@H]21
reaction energy: 173 kJ/mol